Calculated barriers (gas phase, electronic energies; relative to separate molecules; closed-shell steps only; machine-learned potential)

C=C(C)[C@H]1CCC[S:1][C@:2]1(N)[OH:3]>>C=C(C)C(CCC[SH:1])[C:2](N)=[O:3]
broken S1–C2, O3–H4; formed S1–H4
barrier 118 ± 3 kJ/mol

C=C(C)[C@H]1CCC[S:1][C@@:2]1(O)[NH2:3]>>C=C(C)C(CCC[SH:1])[C:2](O)=[NH:3]
broken S1–C2, N3–H4; formed S1–H4
barrier 145 ± 3 kJ/mol

C/[C:4](Br)=C\[O:3][N:2]=[CH2:1]>>C[CH:4](Br)C=[O:3].[CH:1]#[N:2]
broken C1–H5, N2–O3; formed C4–H5
barrier 99 ± 2 kJ/mol

Br/C(=[CH:3]/O[N:2]=[CH2:1])[CH3:4]>>BrC([CH:3]1O[N:2]1[CH3:1])=[CH2:4]
broken C4–H5; formed C1–H5, N2–C3
barrier 215 ± 2 kJ/mol

C=NO/C=[C:1](\[CH3:2])[Br:3]>>C=NOC=[C:1]=[CH2:2].[BrH:3]
broken C1–Br3, C2–H4; formed Br3–H4
barrier 308 ± 2 kJ/mol

C#C[C@H]1C[CH2:1][C@@H:2]1[O:3]C(C)=[O:4]>>C#CC1C[CH:1]=[CH:2]1.CC(=[O:3])[OH:4]
broken C1–H5, C2–O3; formed O4–H5
barrier 236 ± 2 kJ/mol

CC(=O)O[C@H]1C[CH2:1][C@@H:2]1C#[CH:3]>>CC(=O)OC1C[CH2:1][CH:3]=C=[CH:2]1
broken C1–C2; formed C1–C3
barrier 268 ± 9 kJ/mol

C#C[C@H:2]1CC[C@@H:1]1[O:3][C:4](C)=O>>C#C[CH:2](CC[CH:1]=[O:3])[C:4](C)=O
broken C1–C2, O3–C4; formed C2–C4
barrier 308 ± 2 kJ/mol

C1OC1C[CH:1]=[CH2:2].C[S+]([CH2-:3])[CH3:4]>>C[S+]([CH2:3][CH:1](CC1CO1)[CH3:2])[CH2-:4]
broken C4–H5; formed C1–C3, C2–H5
barrier 127 ± 3 kJ/mol

C=CCC1[CH2:1][O:2]1.C[S+](C)[CH2-:3]>>C=CCC([CH2:1][CH-:3][S+](C)C)[OH:2]
broken C1–O2, C3–H4; formed C1–C3, O2–H4
barrier 222 ± 4 kJ/mol

NC[C:1](=[O:2])[C:3](CBr)(N=[C:5]=O)[OH:4]>>NC[C:1]1([OH:4])[O:2][C:5](=O)N=[C:3]1CBr
broken C3–O4; formed C1–O4, O2–C5
barrier 160 ± 3 kJ/mol

NCC(=O)[C:1](CBr)([OH:2])[N:3]=C=[O:4]>>C(#[N:3])[OH:4].NCC(=O)[C:1](CBr)=[O:2]
broken C1–N3, O2–H5; formed O4–H5
barrier 206 ± 3 kJ/mol

NCC(=O)[C:1](CBr)([OH:2])[N:3]=C=O>>NCC(=O)[C:1](CBr)=[O:2].O=C=[NH:3]
broken C1–N3, O2–H4; formed N3–H4
barrier 221 ± 3 kJ/mol

NCC(=O)[C:1](O)([CH2:2]Br)[N:3]=C=O>>NCC(=O)/[C:1](O)=[CH:2]/Br.O=C=[NH:3]
broken C1–N3, C2–H4; formed N3–H4
barrier 247 ± 3 kJ/mol

O=C(C[NH2:1])C(O)(CBr)[N:2]=[C:3]=O>>O=C1C[NH:1][C:3](=O)[NH:2]C1(O)CBr
broken N1–H4; formed N1–C3, N2–H4
barrier 256 ± 3 kJ/mol

N[CH2:1]C(=O)C(O)(CBr)N=[C:2]=[O:3]>>N[C@@H:1]1C(=O)[C@](O)(CBr)N=[C:2]1[OH:3]
broken C1–H4; formed C1–C2, O3–H4
barrier 348 ± 4 kJ/mol

FCCC[O:3][CH:2](CCl)[OH:1]>>ClC[CH:2]=[O:1].FCCC[OH:3]
broken O1–H4, C2–O3; formed O3–H4
barrier 203 ± 3 kJ/mol

FCCCO[CH:2]([OH:1])[CH2:3][Cl:4]>>FCCCO[C:2](=[O:1])[CH3:3].[ClH:4]
broken O1–H5, C2–H6, C3–Cl4; formed C3–H6, Cl4–H5
barrier 247 ± 3 kJ/mol

O[CH:1]([CH2:2]Cl)[O:3]CCCF>>FCCC[OH:3].O/[CH:1]=[CH:2]\Cl
broken C1–O3, C2–H4; formed O3–H4
barrier 292 ± 3 kJ/mol

O[CH:1](OCCCF)[CH2:2][Cl:3]>>O[C:1](OCCCF)=[CH2:2].[ClH:3]
broken C1–H4, C2–Cl3; formed Cl3–H4
barrier 300 ± 3 kJ/mol

FCCCO[CH:2]([OH:1])[CH2:3]Cl>>Cl[CH3:3].FCCCO[CH:2]=[O:1]
broken O1–H4, C2–C3; formed C3–H4
barrier 345 ± 3 kJ/mol

O[CH:1](CCl)[O:2][CH2:3]CCF>>FCC[CH3:3].O[C:1](CCl)=[O:2]
broken C1–H4, O2–C3; formed C3–H4
barrier 421 ± 9 kJ/mol